Easiest reactions found, calculated (gas phase, no zero-point energy; reactants and products apart; machine-learned potential)

reaction, barrier, reaction energy (kJ/mol)
C#CCl.CBC>>CB(C)/C=C/Cl,27 ± 2,-248 ± 2
C#CCl.CBC>>C=C(Cl)B(C)C,27 ± 2,-247 ± 2
C#CCl.CBC>>CB/C=C(\C)Cl,76 ± 2,-211 ± 2
C#CCl.CBC>>CB(C)C#CCl.[H][H],88 ± 2,-45 ± 2
C#CCl.CBC>>CB/C=C(/C)Cl,164 ± 2,-210 ± 2
C#CCl.CBC>>C#C.CB(C)Cl,169 ± 2,-192 ± 2
C#CCCO.CCO>>CCO/C=C/CCO,204 ± 2,-127 ± 1
C#CC(=C)C.CCO>>C=C(C)C(=C)OCC,198 ± 1,-147 ± 1
C#CC(=C)C.CCO>>C=C(C)/C=C/OCC,202 ± 1,-144 ± 1
C#CC(=C)C.CCO>>CCOC=C=C(C)C,222 ± 1,-77 ± 1
C#CC(=C)C.CCO>>C=C=C(C)COCC,230 ± 2,-62 ± 1
C#CCCl.CCO>>C=C(CCl)OCC,186 ± 2,-157 ± 2
C#CCCl.CCO>>CCO/C=C/CCl,198 ± 2,-151 ± 2
C#CCCl.CCO>>C=C=CCl.CCO,260 ± 2,-4 ± 2
C#CCCl.CCO>>ClCC1[CH-][OH+]CC1,309 ± 2,122 ± 2
C#COC(C)=O.CCO>>C=C(OC(C)=O)C(C)O,228 ± 9,-223 ± 2
C#COC(C)=O.CCO>>CCOC[C]OC(C)=O,261 ± 2,52 ± 2
C#CN(C)C.CCO>>C=C(OCC)N(C)C,161 ± 3,-170 ± 2
C#CN(C)C.CCO>>CCOC[C]N(C)C,175 ± 3,-4 ± 2
C#CN(C)C.CCO>>CC/C=C(\O)N(C)C,306 ± 2,-201 ± 2
C#CN(C)C.CCO>>C=C(CCO)N(C)C,315 ± 2,-181 ± 2